[3,3] sigmatropic shift: 14 computed examples (electronic energies, gas phase; closed-shell steps only; machine-learned potential)

(reaction energy, barrier; kJ/mol)
CONC(=S)NOC(C)=O | CONC(=N)SOC(C)=O | -60 ± 3 | 193 ± 3
CC(=O)ONC(=S)NC1CCC1 | CC(=O)OSC(=N)NC1CCC1 | -49 ± 4 | 239 ± 9
C=NC(=S)CC#N | C=C=NCN=C=S | 48 ± 2 | 144 ± 2
C=CCNC(=S)NNC(C)=O | C=CCNC(=N)SOC(C)=N | 64 ± 3 | 262 ± 3
CC(Cl)(C=O)O/C=C/CBr | C/C(Cl)=C\OC(C=O)CBr | 13 ± 3 | 177 ± 3
N/N=C1/N=CC(=O)O1 | NN=C=NC1OC1=O | 208 ± 2 | 235 ± 2
CC(=O)NNC(=S)NCF | CC(=N)OSC(=N)NCF | 64 ± 3 | 256 ± 3
C=NC1(Br)C(=C=O)N1C | C/N=C1\C(=O)CN=C1Br | -237 ± 3 | 103 ± 9
CNC(=S)NCC(=O)O | C=C(O)OSC(=N)NC | 223 ± 3 | 334 ± 3
CC(=O)CNC(=S)NC(C)(C)C | C=C(C)OSC(=N)NC(C)(C)C | 158 ± 4 | 301 ± 4
C=N[C@@H](C)[C@H](S)C=O | C/C=N/CO/C=C/S | 58 ± 2 | 175 ± 2
C=C(O)N1CC(=S)C1O | O/C=C1\CN=C(O)CS1 | -131 ± 3 | 127 ± 3
C#CCNC(=S)NC(F)(F)F | C=C=CSC(=N)NC(F)(F)F | 28 ± 3 | 180 ± 3
C=CC(C)CC#C[SiH3] | C=C=C([SiH3])C/C=C/C | 22 ± 2 | 162 ± 2